Retro-[2+2] cycloaddition: 12 computed examples (electronic energies, gas phase; products apart; closed-shell steps only; from a machine-learned potential)

reaction energy, barrier in kcal/mol
- CCC1(C)C(=S)CC1(C)C → C=C=S.CCC(C)=C(C)C: +28 ± 1, 49 ± 1
- CCCC1CCN1C → C=C.CCC/C=N/C: +14 ± 1, 63 ± 2
- C=NCC1COC1 → C=CCN=C.C=O: +10 ± 1, 68 ± 1
- C[C@H]1N[C@@H](Cl)C1=C=S → CC=C=C=S.N=CCl: +18 ± 1, 52 ± 2
- CCCC1CCN1C → C=CCCC.C=NC: +16 ± 1, 62 ± 2
- CCCC[C@]1(C)C[C@@H](C)O1 → C=CC.CCCCC(C)=O: +6 ± 1, 62 ± 1
- C[C@H]1C(=O)C[C@@H]1F → C/C=C/F.C=C=O: +26 ± 1, 54 ± 1
- N=C1/C(=N\C=O)OC1Cl → N=C=CCl.O=C=NC=O: +5 ± 1, 51 ± 2
- CC1=NNC1N → CC#N.N=CN: -32 ± 1, 40 ± 2
- C=C(C)C1(C)CSN1 → C=C(C)C(C)=N.C=S: +6 ± 1, 50 ± 2
- C[C@H]1N[C@]2(C)OC[C@]12S → C=O.CC1=C(S)C(C)N1: +18 ± 1, 34 ± 1
- O=C=C1N=CC1F → C#N.O=C=C=CF: -1 ± 1, 46 ± 2